O=C/C=C/CCl with 10 partners: lowest computed barriers found (gas phase, no zero-point energy; relative to separate molecules; machine-learned potential, ±0.7 kcal/mol)

| partner | products | barrier (kcal/mol) | reaction energy (kcal/mol) |
|---|---|---|---|
| methanol | COC(O)/C=C/CCl | 33.7 | -11.2 |
| phosphine | OC(P)/C=C/CCl | 44.2 | -10.4 |
| acetic acid | CC(=O)OC(CCl)CC=O | 30.5 | -13.6 |
| methyl azide | CN1N=N[C@H](CCl)[C@H]1C=O | 17.8 | -25.3 |
| ozone | O=C[C@H]1OOO[C@@H]1CCl | 3.6 | -51.9 |
| cyclopentadiene | O=C[C@H]1[C@H](CCl)[C@@H]2C=C[C@H]1C2 | 13.9 | -27.0 |
| dimethylborane | CB(C)C(C=O)CCCl | 4.3 | -32.3 |
| water | O/C=C\C(O)CCl | 28.1 | -7.2 |
| N,N-dimethylvinylamine | C[C@H]([C@H](C=O)/C=C\Cl)N(C)C | 26.9 | -15.0 |
| 1-methoxybutadiene | CO[C@H]1C=CC[C@H](CCl)[C@H]1C=O | 22.5 | -38.7 |